Calculated reactions, lowest barriers found (gas phase, electronic energies; reactants and products apart; closed-shell steps only)

Reactions of NCc1nc(Cl)co1

| product | barrier (kcal/mol) | reaction energy (kcal/mol) | kind |
|---|---|---|---|
| ClC1=COC2(CN2)N1 | 73.0 ± 0.6 | 39.8 ± 0.6 |  |
| NC=C=N/C(Cl)=C\O | 73.6 ± 0.6 | 38.5 ± 0.6 |  |
| N/C=C1\N=C(Cl)CO1 | 79.8 ± 0.6 | 12.6 ± 0.6 | [1,5] hydrogen shift |
| N/C=C1/NC(Cl)=CO1 | 84.2 ± 0.6 | 26.9 ± 0.6 | [1,3] hydrogen shift |

Reactions of CP(C)c1ccco1.S

| product | barrier (kcal/mol) | reaction energy (kcal/mol) | kind |
|---|---|---|---|
| CP(C)C1(S)C=CCO1 | 37.5 ± 0.7 | 1.0 ± 0.6 | addition |
| CP(C)[C@H]1C=C[C@H](S)O1 | 39.5 ± 0.6 | 0.4 ± 0.6 | addition |
| CP(C)C1=CC(S)CO1 | 45.4 ± 0.7 | -2.4 ± 0.6 | addition |
| CP(C)[C@H]1OC=C[C@@H]1S | 47.9 ± 0.6 | -0.3 ± 0.6 | addition |
| CP(C)C1(S)CC=CO1 | 49.4 ± 0.7 | -0.7 ± 0.6 | addition |
| CP(C)C1=CCC(S)O1 | 49.5 ± 0.6 | -3.5 ± 0.6 | addition |

Reactions of O=CC1CCC1.c1c[nH]cn1

| product | barrier (kcal/mol) | reaction energy (kcal/mol) | kind |
|---|---|---|---|
| C1=CNC(OC=C2CCC2)N1 | 34.3 ± 0.8 | 21.4 ± 0.8 | addition |
| O[C@H](C1CCC1)[C@@H]1C=NC=N1 | 36.1 ± 0.8 | 0.3 ± 0.8 | addition |
| O=C(C1CCC1)C1C=NCN1 | 53.1 ± 0.8 | 0.0 ± 0.8 | addition |
| O=C[C@H]1CC[C@@H]1[C@@H]1C=NCN1 | 70.8 ± 0.8 | 2.0 ± 0.8 | addition |

Reactions of C=CC(=C=CC)CO

| product | barrier (kcal/mol) | reaction energy (kcal/mol) | kind |
|---|---|---|---|
| C/C=C1/CC=C1CO | 39.4 ± 0.3 | -3.6 ± 0.3 | ring closure (ring of 4) |
| C=CC#CCC.C=O | 44.5 ± 0.3 | 19.9 ± 0.3 | loss of formaldehyde |
| C=O.CC=C=C=CC | 55.8 ± 0.3 | 27.8 ± 0.3 | loss of formaldehyde |
| C=CC1=C(CO)C1C | 63.1 ± 0.4 | 16.9 ± 0.3 |  |
| C=C/C=C(\C=C)CO | 71.0 ± 0.3 | -13.1 ± 0.3 | [1,3] hydrogen shift |
| CC=C=C1CCOC1 | 76.3 ± 0.4 | -5.8 ± 0.3 |  |
| C#C/C(=C\CC)CO | 82.3 ± 0.3 | 1.2 ± 0.3 | [1,5] shift of a group |

Reactions of C=O.O=[O+][O-]

| product | barrier (kcal/mol) | reaction energy (kcal/mol) | kind |
|---|---|---|---|
| C1OOOO1 | 14.9 ± 0.3 | 3.0 ± 0.2 | [3+2] cycloaddition |
| O=COOO | 17.7 ± 2.0 | -66.0 ± 0.2 | addition |

Reactions of C[C@H]1O[C@@H]1C1=C[C@]12N=[S+]C([O-])=N2

| product | barrier (kcal/mol) | reaction energy (kcal/mol) | kind |
|---|---|---|---|
| C[C@H]1O[C@@H]1C1=CN2SC(=O)N=C12 | 4.7 ± 0.8 | -30.5 ± 0.8 | [1,2] shift of a group |
| C=COC=C=Cc1nsc(=O)[nH]1 | 51.0 ± 0.9 | -60.8 ± 0.8 |  |